Computed reactions and their energies (electronic energies, gas phase; reactants and products apart; closed-shell steps only; from a machine-learned potential)

Reactions of CCC(O)=C=C(Cl)SN
- CCC(=O)C#CSN.Cl: energy change +7.0 ± 0.6 kcal/mol
- C/C=C(/O)C#CSN.Cl: energy change +16.2 ± 0.6 kcal/mol
- CCC(O)C#CCl.N=S: energy change +53.2 ± 2.1 kcal/mol


Reactions of CC1(Cl)[SiH2]C1=C=O
- CC(=C=C=O)[SiH2]Cl: energy change -30.5 ± 0.5 kcal/mol
- CC1=C(C(=O)Cl)[SiH2]1: energy change -6.1 ± 0.5 kcal/mol
- C[C@]1(Cl)[SiH-][C@H]1C#[O+]: energy change +10.0 ± 0.5 kcal/mol
- C=C(Cl)[SiH2]C#CO: energy change +8.2 ± 0.5 kcal/mol
- C=C(Cl)[SiH2]C=C=O: energy change -22.2 ± 0.5 kcal/mol


Reactions of F/C=C1/OC1F.NOCSSS
- N[C@H](F)[C@]1(OCSSS)O[C@@H]1F: energy change -77.9 ± 0.8 kcal/mol